Loss of hydrogen sulfide: 12 computed examples (electronic energies, gas phase; products apart; closed-shell steps only; from a machine-learned potential, ±0.6 kcal/mol)

(reaction energy; kcal/mol)
C=CC(Cl)(OC)C(N)(S)S → C=CC(Cl)(OC)C(N)=S.S: 0
C/C=C/C(S)=C=C(C)N → C/C=C/C#CC(C)=N.S: +17
OC1(S)CN=CO1 → O=C1CN=CO1.S: -1
C=CC(Cl)(OC)C(N)(S)S → C=CC(Cl)(OC)C(=N)S.S: +11
C/C=C/C(S)=C=C(C)N → C=C(N)C#C/C=C/C.S: +20
C=CC1(C)OCC=CN1S → C=CC1(C)N=CC=CO1.S: -2
CC1(S)CCSC1 → CC1=CSCC1.S: +19
CC1(S)CCSC1 → CC1=CCSC1.S: +19
CC[C@](C)(S)[C@@H](C)Br → C=C(CC)C(C)Br.S: +21
CC[C@](C)(S)[C@@H](C)Br → C/C=C(\C)C(C)Br.S: +19
CP(S)CF → C=PCF.S: +40
CC[C@](C)(S)[C@@H](C)Br → C/C=C(/C)C(C)Br.S: +19